Computed reactions, easiest found (electronic energies, gas phase; machine-learned potential, ±0.6 kcal/mol)

**O=C(/C=C/O)C[N+](=O)[O-]**

| product | barrier (kcal/mol) | reaction energy (kcal/mol) | kind |
|---|---|---|---|
| C=[N+]([O-])OC(=O)/C=C/O | 51.6 | 10.3 | [1,3] shift of a group |
| C=[N+]([O-])OC(O)C=C=O | 52.5 | 23.7 | [3,3] sigmatropic shift |
| O=C(/C=C/O)/C=[N+](\[O-])O | 61.6 | 9.0 | [1,3] hydrogen shift |
| O=NOCC(=O)/C=C/O | 66.2 | 1.2 | [1,2] shift of a group |